Calculated reaction path (gas phase, electronic energies; ±0.7 kcal/mol)

C[C@H]1O[C@@]2(C)CCCN[C@@H]12 → CC1=CNCCC1.CC=O (retro-[2+2] cycloaddition)

Reactant (Å):
C -0.043 -2.709 -0.182
C -0.710 -1.413 -0.555
O -1.210 -0.705 0.600
C -0.806 0.568 0.016
C -1.996 1.235 -0.642
C -0.154 1.470 1.042
C 1.277 1.066 1.364
C 2.043 0.868 0.063
N 1.525 -0.247 -0.721
C 0.100 -0.178 -1.002
H 0.408 -3.182 -1.055
H 0.717 -2.562 0.584
H -0.790 -3.387 0.229
H -1.527 -1.609 -1.256
H -2.490 0.555 -1.336
H -1.678 2.120 -1.194
H -2.718 1.535 0.116
H -0.787 1.469 1.932
H -0.151 2.490 0.649
H 1.289 0.129 1.928
H 1.751 1.828 1.985
H 1.986 1.778 -0.542
H 3.099 0.677 0.251
H 1.733 -1.100 -0.223
H -0.063 0.132 -2.036

Transition state (Å), 56.2 kcal/mol above it:
C -0.016 -2.655 -0.147
C -0.815 -1.375 -0.150
O -1.157 -0.890 1.024
C -0.684 0.772 -0.249
C -2.012 1.165 -0.781
C -0.156 1.541 0.909
C 1.205 1.057 1.378
C 2.094 0.857 0.158
N 1.565 -0.132 -0.775
C 0.153 -0.083 -1.014
H 0.320 -2.948 -1.143
H 0.833 -2.579 0.531
H -0.677 -3.431 0.246
H -1.602 -1.419 -0.923
H -2.436 0.388 -1.413
H -1.869 2.053 -1.404
H -2.697 1.406 0.026
H -0.902 1.542 1.701
H -0.070 2.572 0.535
H 1.081 0.115 1.910
H 1.644 1.786 2.060
H 2.197 1.809 -0.372
H 3.095 0.540 0.445
H 1.840 -1.060 -0.488
H -0.129 -0.206 -2.056

Product (Å), at -0.6 kcal/mol:
C -0.342 -2.571 0.968
C -1.447 -1.561 0.969
O -1.675 -0.805 1.884
C -0.478 0.912 -0.756
C -1.915 1.120 -1.120
C 0.038 1.614 0.470
C 1.345 0.993 0.947
C 2.288 0.821 -0.237
N 1.705 0.004 -1.295
C 0.325 0.116 -1.479
H 0.322 -2.372 0.126
H 0.212 -2.533 1.901
H -0.763 -3.566 0.821
H -2.078 -1.543 0.064
H -2.199 0.522 -1.986
H -2.112 2.168 -1.360
H -2.567 0.859 -0.283
H -0.717 1.541 1.257
H 0.175 2.681 0.267
H 1.142 0.018 1.395
H 1.814 1.613 1.711
H 2.514 1.806 -0.654
H 3.232 0.370 0.063
H 2.051 -0.940 -1.332
H -0.065 -0.444 -2.322

Bond lengths, start to saddle to product (Å; atoms in order): C2-C10 1.54, 1.83, 3.46; O3-C4 1.46, 2.15, 3.37


C=C(OC)C(C)CN=N → C=NNC/C(=C/C)OC ([3,3] sigmatropic shift)

Reactant (Å):
C 0.074 1.916 0.636
C 0.286 0.612 0.417
O 1.322 0.091 -0.278
C 2.223 1.017 -0.855
C -0.655 -0.462 0.895
C 0.071 -1.713 1.380
C -1.693 -0.790 -0.188
N -1.060 -1.312 -1.400
N -1.173 -0.646 -2.439
H -0.786 2.212 1.214
H 0.725 2.692 0.268
H 2.970 0.429 -1.377
H 1.706 1.670 -1.559
H 2.701 1.623 -0.083
H -1.219 -0.034 1.725
H -0.647 -2.412 1.811
H 0.583 -2.206 0.559
H 0.804 -1.461 2.143
H -2.283 0.104 -0.427
H -2.354 -1.576 0.183
H -1.733 0.218 -2.265

Transition state (Å), 42.5 kcal/mol above it:
C 0.013 1.693 -0.153
C 0.407 0.516 0.487
O 1.519 -0.158 0.112
C 2.304 0.398 -0.935
C -0.535 -0.255 1.163
C -0.175 -1.550 1.829
C -1.610 -0.904 -0.590
N -0.921 -0.352 -1.581
N -1.037 0.964 -1.683
H -0.790 2.241 0.320
H 0.721 2.290 -0.702
H 3.088 -0.326 -1.128
H 1.703 0.539 -1.832
H 2.753 1.343 -0.626
H -1.356 0.306 1.593
H -1.066 -2.139 2.038
H 0.495 -2.131 1.199
H 0.332 -1.367 2.778
H -2.511 -0.410 -0.217
H -1.567 -1.982 -0.503
H -1.908 1.257 -1.206

Product (Å), at 0.9 kcal/mol:
C -0.416 1.312 -0.357
C 0.204 0.382 0.649
O 0.837 -0.741 0.179
C 1.823 -0.515 -0.822
C 0.052 0.549 1.967
C 0.612 -0.357 3.015
C -1.804 -0.930 -2.665
N -1.055 0.012 -2.236
N -1.486 0.705 -1.136
H -0.824 2.166 0.181
H 0.311 1.688 -1.073
H 2.306 -1.474 -0.987
H 1.375 -0.172 -1.753
H 2.564 0.207 -0.472
H -0.539 1.398 2.288
H -0.183 -0.884 3.544
H 1.273 -1.097 2.572
H 1.169 0.213 3.760
H -2.727 -1.225 -2.167
H -1.499 -1.442 -3.565
H -2.132 0.174 -0.559

Bond lengths, start to saddle to product (Å; atoms in order): C5-C7 1.54, 2.16, 5.21; C1-N9 4.19, 1.99, 1.46


C=CB(C)C#CCC(F)CC → CC[C@@H](F)C=C=C1B(C)[C@H]1C

Reactant (Å):
C -1.650 4.020 -2.822
C -1.051 2.855 -2.528
B -1.327 2.078 -1.211
C -2.354 2.602 -0.142
C -0.581 0.774 -0.969
C 0.025 -0.260 -0.762
C 0.730 -1.505 -0.484
C 1.000 -1.713 0.997
F 1.839 -0.686 1.425
C 1.668 -3.036 1.293
C 1.944 -3.224 2.777
H -2.362 4.471 -2.143
H -1.455 4.557 -3.742
H -0.347 2.456 -3.252
H -2.421 1.968 0.738
H -3.351 2.678 -0.585
H -2.094 3.613 0.180
H 1.679 -1.534 -1.022
H 0.127 -2.340 -0.849
H 0.072 -1.610 1.563
H 2.599 -3.085 0.723
H 1.020 -3.833 0.923
H 1.016 -3.230 3.346
H 2.567 -2.416 3.155
H 2.458 -4.165 2.962

Transition state (Å), 57.0 kcal/mol above it:
C -0.043 1.858 -1.480
C -1.251 1.452 -2.093
B -2.458 0.979 -1.264
C -3.601 1.744 -0.543
C -1.964 -0.450 -1.131
C -0.838 -0.860 -0.765
C 0.518 -0.754 -0.574
C 1.116 -0.740 0.806
F 1.977 0.365 0.898
C 1.926 -1.981 1.117
C 2.552 -1.948 2.503
H -0.109 2.418 -0.552
H 0.757 2.190 -2.133
H -1.147 1.058 -3.101
H -4.076 1.177 0.255
H -4.369 1.981 -1.288
H -3.253 2.704 -0.160
H 0.423 0.731 -1.053
H 1.157 -1.163 -1.354
H 0.335 -0.583 1.552
H 2.700 -2.072 0.352
H 1.267 -2.845 1.011
H 1.786 -1.905 3.276
H 3.194 -1.077 2.614
H 3.154 -2.839 2.676

Product (Å), at 30.6 kcal/mol:
C -0.313 3.064 -1.252
C -1.048 1.917 -1.918
B -2.251 1.181 -1.285
C -3.740 1.176 -0.878
C -0.910 0.513 -1.316
C 0.007 -0.353 -1.021
C 0.924 -1.228 -0.686
C 1.629 -1.172 0.632
F 2.979 -0.858 0.407
C 1.579 -2.482 1.390
C 2.281 -2.401 2.737
H -0.404 3.003 -0.168
H -0.722 4.021 -1.571
H -0.991 1.919 -3.006
H -4.050 0.289 -0.332
H -4.350 1.264 -1.780
H -3.968 2.062 -0.282
H 0.750 3.045 -1.495
H 1.195 -2.024 -1.371
H 1.221 -0.361 1.236
H 2.033 -3.254 0.764
H 0.529 -2.749 1.519
H 1.809 -1.651 3.372
H 3.326 -2.128 2.612
H 2.236 -3.356 3.257

Changing bonds at start, saddle and product (Å; atoms numbered as listed): C7-H18 1.09, 1.56, 4.35; C1-H18 6.72, 1.29, 1.09; C2-C5 2.64, 2.25, 1.53